Calculated relative energies of isomers, kcal/mol (gas phase, electronic energies; best shapes found; machine-learned potential)

isomer,energy
CC/N=C/C(C)(F)N=O,0.0
C/C=N/[C@H]1N(O)[C@@]1(C)F,3.1 ± 0.6
C/C=N\[C@H]1N(O)[C@]1(C)F,6.9 ± 0.6

---

isomer,energy
CCC1=CC(C)CCO1,0.0
C=CC(C)CC(=O)CC,3.5 ± 0.4
C=CC(C)/C=C(\O)CC,13.2 ± 0.4
CC/C(O)=C/C1(C)CC1,17.0 ± 0.4

---

isomer,energy
CC1=C(CN)C(=S)CC1(F)S,0.0
NC/C=C1\CC(S)=CC1(F)S,13.9 ± 0.8
C/C(=C\CN)C1(F)CC(=S)S1,17.6 ± 0.8
C[C@]1(CCN)S[C@@]1(F)C=C=S,30.2 ± 0.8
C/C(=C\CN)C(F)(S)C=C=S,35.7 ± 0.8

---

isomer,energy
C[C@@H]1NCC[C@@](O)(F)O1,0.0
CC(N)OC(=O)CCF,4.2 ± 0.6
C[C@H](N)O[C@]1(F)CCO1,26.0 ± 0.6

---

isomer,energy
CNC(N)(N)CC(=S)C(N)=O,0.0
CN[C@]1(N)CC(=S)[C@](N)(O)N1,11.2 ± 0.8
CNC(N)(N)CC(=S)C(=N)O,17.5 ± 0.8
CNC1(N)C/C(=C(\N)O)SN1,20.6 ± 0.8
CNC1(N)C/C(=C(/N)O)SN1,23.6 ± 0.8
CN[C@]1([NH3+])C[C@@]([S-])(C(N)=O)N1,25.8 ± 0.8

---

isomer,energy
C[C@H]1BC(Cl)=C[C@H]1C,0.0
C[C@H]1B/C(=C/Cl)[C@H]1C,25.4 ± 0.6
B[C@H](C)[C@H](C)C#CCl,51.9 ± 0.6

---

isomer,energy
O[SiH]1CCN1,0.0
C=CN[SiH2]O,5.0 ± 0.3
N=CC[SiH2]O,16.1 ± 0.3
N/C=C\[SiH2]O,17.7 ± 0.3
C/C=[NH+]\[SiH2][O-],28.8 ± 0.3

---

isomer,energy
CSC#CCC(Br)=C=C=O,0.0
C=C=C(SC)C(=O)C#CBr,7.0 ± 0.7
C#C/C(SC)=C(\O)C#CBr,12.9 ± 0.7
C#C/C(=[S+]/C)C([O-])=C=CBr,37.3 ± 0.7

---

isomer,energy
C[C@@H]1PSC[C@H]1NC=S,0.0
C[C@]12PSC[C@H]1N[C@@H]2S,18.2 ± 0.6
C[C@]12PSC[C@H]1[NH2+][C@@H]2[S-],32.7 ± 0.6

---

isomer,energy
C=C1N=C(OC)C=C1N,0.0
COC1=CC(=N)C(C)=N1,7.6 ± 0.6
COC1=C=C(N)C(C)=N1,57.2 ± 0.6